[4+2] cycloaddition, calculated barrier and reaction energy (electronic energies, gas phase; relative to separate molecules; ±4 kJ/mol)

barrier, reaction energy in kJ/mol
- NC#CC=S.O=C=C=CN=O → NC1=C=CSON1C=C=C=O: 28, -98
- O=C(Br)C#CF.O=C1[C@@H](Br)[C@H]1F → FC1=C=C(Br)O[C@]2(O1)[C@H](F)[C@@H]2Br: 89, -57
- C/C(O)=N/C=O.C=C(C=S)SC → CSC1=CSC(/N=C(/C)O)OC1: 95, -42
- C#CC(N)CF.C=C/C=C/N=N → N=N[C@@H]1C=CCC=C1[C@@H](N)CF: 96, -230
- C/C(O)=N/C=O.C=C(C=S)SC → CS[C@@]1(C=S)C[C@@](C)(O)N=CO1: 101, -33
- CC1(F)N=C1F.CN(C)c1nnc(F)o1 → CN(C)[C@@]12N=N[C@@](F)(O1)N1[C@]2(F)[C@]1(C)F: 112, -2
- NCCNC=S.[C]1C=NC=C=N1 → NCCN[C@@H]1SC2=N[C][C@@H]1N=C2: 112, 35
- C=c1ocn/c1=C\Cl.N#C[C@@]12N[C@@H]1O2 → Cl[C@@H]1N=C([C@@]23N[C@@H]2O3)Cc2ocnc21: 114, -160
- NCCNC=S.[C]1C=NC=C=N1 → NCCN[C@@H]1S[C@H]2[C]N=C1C=N2: 124, 21
- C=N/C(C)=C/Br.O=c1nc(F)on1Cl → CC1=NC[C@@]2(N=C(F)ON2Cl)O[C@H]1Br: 140, -88
- CC=C=C=NC.O=C1N=CC1F → C[C@@H]1C#CN(C)[C@]2(N=C[C@@H]2F)O1: 149, 79
- NC1C=CC1=O.O=C1N=CC1F → N[C@@H]1C2=C[C@@H]1N1C(=O)[C@@H](F)[C@H]1O2: 154, 116